Computed reactions, easiest found (electronic energies, gas phase; reactants and products apart; from a machine-learned potential, ±0.8 kcal/mol)

Start: C=C(Br)N=C=N.OC1NC=C1Cl
→ N=C1N=C(Br)C[C@H]2N[C@H](O)[C@@]12Cl: barrier 25.5 kcal/mol; energy change -52.6 kcal/mol
→ C=C(Br)N=C=N.O[C@H]1N=C[C@H]1Cl: barrier 26.0 kcal/mol; energy change -7.2 kcal/mol
→ N=C1N=C(Br)C[C@]2(Cl)[C@H](O)N[C@H]12: barrier 32.4 kcal/mol; energy change -56.1 kcal/mol
→ N=C1N=C(Br)C[C@]2(Cl)[C@H]1N[C@H]2O: barrier 38.3 kcal/mol; energy change -55.3 kcal/mol